Calculated reactions, lowest barriers found (gas phase, no zero-point energy; relative to separate molecules; products apart, ions in contact)

CS.O=[N+]([O-])/C=C\CCl
→ C=[SH+].[O-]N(O)/C=C\CCl: barrier 2.02 ± 0.09 eV, reaction energy 2.00 ± 0.09 eV  (hydrogen transfer between molecules)
→ [O-]/[N+](O)=C/C(CS)CCl: barrier 2.31 ± 0.03 eV, reaction energy -0.62 ± 0.03 eV  (addition)

CS.O=[N+]([O-])/C=C\CF
→ CSON(O)/C=C\CF: barrier 1.42 ± 0.09 eV, reaction energy 0.46 ± 0.03 eV  (addition)
→ CSC(/C=[N+](\[O-])O)CF: barrier 1.74 ± 0.03 eV, reaction energy -0.60 ± 0.03 eV  (addition)
→ CO[N+](=O)/C=C\CF.[SH-]: barrier 2.80 ± 0.09 eV, reaction energy 2.22 ± 0.09 eV  (substitution at carbon)
→ CO[N+]([O-])(S)/C=C\CF: barrier 3.71 ± 0.09 eV, reaction energy 1.25 ± 0.03 eV

CO.O=[N+]([O-])/C=C\Br
→ COC(Br)/C=[N+](/[O-])O: barrier 1.03 ± 0.02 eV, reaction energy -0.60 ± 0.02 eV  (addition)
→ CO/C=C\Br.O=NO: barrier 1.86 ± 0.02 eV, reaction energy -0.31 ± 0.02 eV
→ CO[N+]([O-])(O)/C=C\Br: barrier 1.90 ± 0.02 eV, reaction energy 1.50 ± 0.02 eV  (addition)

CC(C)/C=C/[N+](=O)[O-].CO
→ COC(/C=[N+](/[O-])O)C(C)C: barrier 0.97 ± 0.03 eV, reaction energy -0.16 ± 0.03 eV  (addition)
→ CO/C=C/C(C)C.O=NO: barrier 2.32 ± 0.03 eV, reaction energy -0.02 ± 0.03 eV
→ CC(C)C/C=[N+](/[O-])OCO: barrier 2.66 ± 0.09 eV, reaction energy -0.50 ± 0.03 eV  (addition)

CO.O=[N+]([O-])/C=C/C1CC1
→ CO[N+]([O-])(O)/C=C/C1CC1: barrier 2.15 ± 0.03 eV, reaction energy 1.45 ± 0.03 eV  (addition)
→ C[OH+]/C=C/C1CC1.O=N[O-]: barrier 3.00 ± 0.03 eV, reaction energy 2.66 ± 0.03 eV  (substitution at carbon)

CC#C/C=C\[N+](=O)[O-].CO
→ CC#C/C=C\OC.O=NO: barrier 2.08 ± 0.03 eV, reaction energy -0.19 ± 0.03 eV